[R]c1ccc(CF)[nH]1 ([1,5] hydrogen shift): computed barriers against R (electronic energies, gas phase; lowest routes found; ±3 kJ/mol)

R = methylsulfonyl: CS(=O)(=O)c1ccc(CF)[nH]1 → CS(=O)(=O)C1=NC(CF)C=C1

barrier relative to R = H, reaction energy (kJ/mol)
- tert-butyl  -4  52
- H  0  64
- mercapto  4  49
- methylsulfonyl  5  75
- cyano  6  77
(R = H: 212 kJ/mol)